Isomers by computed energy, kJ/mol (gas phase, no zero-point energy; best shapes found; from a machine-learned potential, ±2 kJ/mol)

S=C1OCC=C1PCl  0
PC1=C(Cl)C(=S)OC1  85
P=C1C(=S)OCC1Cl  102
S=C1OC[C@@H]2P[C@]12Cl  106
S=C1OCC=C(Cl)P1  112
PC1(Cl)C=COC1=S  117
S[C@]12OC[C@@H]3P1[C@@]32Cl  163
S=C=C(Cl)C1COP1  186

CCCCC(=N)C(C)S  0
CCCC[C@@]1(N)S[C@@H]1C  2
CCC/C=C(\N)C(C)S  6

C=C(CF)C(=O)CF  0
OC1=C(CF)CC1F  47
C=C(CF)/C(O)=C\F  48
OC(=C1CC1)C(F)F  78

CC[C@@H]1PS[C@@H]1S  0
CCC(P)C(=S)S  21
CCC(S)C(P)=S  47
CCC1PC1(S)S  53